Calculated reactions, lowest barriers found (electronic energies, gas phase; products apart; closed-shell steps only; ±0.4 kcal/mol)

C#C/C=C(\O)SSCC

| product | barrier (kcal/mol) | reaction energy (kcal/mol) |
|---|---|---|
| C=C=CC(=O)SSCC | 34.5 | -13.7 |

---

NC/C=C(\F)NO

| product | barrier (kcal/mol) | reaction energy (kcal/mol) |
|---|---|---|
| C=C/C(F)=N/O.N | 53.0 | -2.3 |
| NCC/C(F)=N/O | 54.5 | -14.8 |
| F.NCC=C=NO | 54.7 | 16.7 |
| C=C(F)NO.C=N | 100.6 | 22.0 |

---

C=CC(O)O/C=C/C(C)=O

| product | barrier (kcal/mol) | reaction energy (kcal/mol) |
|---|---|---|
| CC(=O)C(C=O)C/C=C/O | 32.5 | -9.1 |
| C=CC=O.CC(=O)CC=O | 34.2 | 5.9 |
| C=CC=O.CC(=O)/C=C/O | 47.2 | 8.5 |
| C=C=CO.CC(=O)CC=O | 59.2 | 30.6 |
| CC(=O)C1CC=C(O)OC1 | 62.3 | -20.4 |
| C=CC(O)O/C=C/C(=C)O | 66.0 | 11.9 |
| CC(=O)/C=C/O[C@@H]1O[C@H]1C | 72.4 | 11.2 |